Easiest reactions found, calculated (gas phase, electronic energies; products apart; closed-shell steps only)

Reactions of CC/C(=C\OC)C(=S)COC
- C=C(S)/C(=C/OC)CC.C=O: ΔE 67 ± 3 kJ/mol   Ea = 203 ± 3 kJ/mol  (loss of formaldehyde)
- C=[O+]C/C(CC)=C(\[S-])COC: ΔE 229 ± 9 kJ/mol   Ea = 320 ± 9 kJ/mol  ([1,3] hydrogen shift)
- CC[C@H]1C(=S)COC[C@@H]1OC: ΔE -50 ± 3 kJ/mol   Ea = 378 ± 3 kJ/mol


Reactions of COC(=O)C1(CCl)[BH2-][OH+]1
- COC(=O)/C([BH2-][OH2+])=C\Cl: ΔE -23 ± 3 kJ/mol   Ea = 194 ± 3 kJ/mol


Reactions of CN1CO[C@H](F)[C@@](F)(Br)C1
- Br.CN1C=C(F)C(F)OC1: ΔE 75 ± 3 kJ/mol   Ea = 259 ± 3 kJ/mol  (loss of hydrogen bromide)
- CN1CO[C@@](F)([C@H](F)Br)C1: ΔE 0 ± 3 kJ/mol   Ea = 280 ± 3 kJ/mol
- CN1C=C(Br)C(F)OC1.F: ΔE 33 ± 3 kJ/mol   Ea = 291 ± 3 kJ/mol  (loss of hydrogen fluoride)
- Br.CN1COC(F)=C(F)C1: ΔE 101 ± 3 kJ/mol   Ea = 296 ± 3 kJ/mol  (loss of hydrogen bromide)


Reactions of C[C@H]1O[C@H](S)N/C1=C\O
- C[C@H]1O[C@H]([S-])[NH2+]/C1=C\O: ΔE 98 ± 3 kJ/mol   Ea = 135 ± 3 kJ/mol  ([1,3] hydrogen shift)
- CC(OC=S)/C(N)=C/O: ΔE 7 ± 3 kJ/mol   Ea = 143 ± 3 kJ/mol
- CC(O)/C(=C/O)NC=S: ΔE -19 ± 3 kJ/mol   Ea = 144 ± 3 kJ/mol
- C[C@H]1O[C@H]([S-])[NH+]=C1CO: ΔE 77 ± 3 kJ/mol   Ea = 160 ± 3 kJ/mol  ([1,5] hydrogen shift)
- CC(O)C(=C/O)/N=C/S: ΔE 0 ± 3 kJ/mol   Ea = 272 ± 3 kJ/mol


Reactions of BO/C=N\C
- [BH3-]OC=[N+]=C: ΔE 172 ± 1 kJ/mol   Ea = 179 ± 2 kJ/mol  ([1,5] hydrogen shift)
- BO.[C-]#[N+]C: ΔE 57 ± 2 kJ/mol   Ea = 232 ± 2 kJ/mol
- B=O.C.C#N: ΔE -19 ± 2 kJ/mol   Ea = 373 ± 2 kJ/mol


Reactions of F[C@@]1(P)S[C@@H]2OC[C@@]21F
- F/C(P)=C(\F)COC=S: ΔE -37 ± 3 kJ/mol   Ea = 203 ± 9 kJ/mol
- F.F[C@]12CO[C@H]1SC2=P: ΔE 21 ± 3 kJ/mol   Ea = 209 ± 3 kJ/mol  (loss of hydrogen fluoride)
- C=C(F)C(F)(P)SC=O: ΔE -69 ± 3 kJ/mol   Ea = 237 ± 9 kJ/mol
- O=C[C@]1(F)CS[C@@]1(F)P: ΔE -82 ± 3 kJ/mol   Ea = 237 ± 9 kJ/mol
- C=O.FC1=CSC1(F)P: ΔE 76 ± 3 kJ/mol   Ea = 258 ± 9 kJ/mol  (retro-[2+2] cycloaddition)